Easiest reactions found, calculated (gas phase, electronic energies; reactants and products apart; from a machine-learned potential, ±3 kJ/mol)

CC/N=C(\C)CNCO
* C=O.CC/N=C(\C)CN, barrier 182 kJ/mol, energy change 69 kJ/mol
* C=NC/C(C)=N/CC.O, barrier 224 kJ/mol, energy change 47 kJ/mol
* C.C=NC(=C)CNCO, barrier 340 kJ/mol, energy change 97 kJ/mol
* C.CC/N=C1/CNCO1, barrier 360 kJ/mol, energy change 1 kJ/mol

---

BrC#CC1=CC1.C=[N+]=C=C[O-]
* O=CC1=NC[C@H]2C[C@@]12C#CBr, barrier -2 kJ/mol, energy change -421 kJ/mol
* C=NC1(C=O)C(Br)=C1C1=CC1, barrier 13 kJ/mol, energy change -188 kJ/mol